Computed reactions, easiest found (gas phase, no zero-point energy; machine-learned potential, ±0.02 eV)

reactant: O=C1SNCOC1O
product: O[C@@]12O[C@@H]1OCNS2
reaction energy: +0.99 eV
barrier: 1.92 eV

reactant: O=C1SNCOC1O
product: O=CC(=O)SNCO
reaction energy: +0.29 eV
barrier: 2.13 eV

reactant: O=C1SNCOC1O
product: C=NSC(=O)C(O)O
reaction energy: +0.30 eV
barrier: 2.29 eV

reactant: O=C1SNCOC1O
product: O=CNS/C(O)=C/O
reaction energy: -0.16 eV
barrier: 2.62 eV